Calculated reaction path (gas phase, no zero-point energy; machine-learned potential, ±0.03 eV)

CN=C=C(Br)OCN → C=[NH2+].CN=C=C=O.[Br-]

Start (Å)
C -0.976 -1.921 -1.811
N 0.304 -1.951 -1.108
C 0.517 -1.207 -0.159
C 0.902 -0.495 0.877
Br 0.513 -1.166 2.617
O 1.590 0.662 0.786
C 0.831 1.838 1.193
N -0.316 2.125 0.412
H -0.786 -1.674 -2.852
H -1.675 -1.204 -1.381
H -1.403 -2.920 -1.776
H 1.558 2.637 1.108
H 0.539 1.701 2.233
H -1.030 1.418 0.505
H -0.090 2.245 -0.565

Saddle point (Å), 1.16 eV above the start
C -0.769 -1.725 -2.082
N 0.356 -1.798 -1.164
C 0.563 -0.839 -0.396
C 1.494 -0.481 0.559
Br -0.319 -1.071 2.380
O 2.150 0.401 0.998
C 0.502 2.096 1.420
N -0.487 1.551 0.817
H -0.411 -1.933 -3.088
H -1.278 -0.759 -2.063
H -1.472 -2.511 -1.811
H 1.024 2.930 0.976
H 0.747 1.725 2.403
H -0.867 0.675 1.246
H -0.754 1.823 -0.117

Product (Å), 1.08 eV from the start
C -0.789 -1.923 -1.666
N 0.598 -1.712 -1.279
C 0.887 -0.679 -0.649
C 2.005 -0.171 -0.018
Br -1.320 -0.974 1.850
O 2.444 0.690 0.653
C 0.445 2.056 1.449
N -0.437 1.606 0.653
H -0.807 -2.397 -2.643
H -1.377 -1.006 -1.664
H -1.214 -2.604 -0.929
H 0.999 2.958 1.230
H 0.598 1.511 2.370
H -0.926 0.660 0.951
H -0.623 2.070 -0.225

Bond lengths, start to saddle to product (Å; atoms in order): C4-Br5 1.90, 2.64, 3.90; O6-C7 1.46, 2.40, 2.55


S=CCC1CCCSN1 → C1=NSCCC1.C=CS

Start (Å)
S 1.404 2.835 -1.949
C 0.480 2.719 -0.624
C -0.353 1.542 -0.257
C 0.501 0.520 0.536
C -0.357 -0.492 1.299
C -1.091 -1.493 0.409
C -0.134 -2.261 -0.496
S 0.757 -1.129 -1.568
N 1.467 -0.219 -0.280
H 0.504 3.530 0.105
H -0.735 1.051 -1.150
H -1.189 1.862 0.369
H 1.097 1.066 1.272
H 0.309 -1.039 1.967
H -1.074 0.047 1.920
H -1.631 -2.198 1.045
H -1.832 -0.985 -0.211
H 0.584 -2.840 0.086
H -0.675 -2.934 -1.160
H 2.145 0.404 -0.705

Saddle point (Å), 1.38 eV above the start
S 1.521 2.600 -1.664
C 0.260 2.749 -0.522
C -0.789 1.890 -0.368
C 0.781 0.257 0.623
C -0.200 -0.620 1.329
C -0.970 -1.559 0.414
C -0.020 -2.322 -0.496
S 0.846 -1.217 -1.621
N 1.418 -0.071 -0.472
H 0.350 3.555 0.204
H -0.999 1.140 -1.122
H -1.540 2.075 0.390
H 1.243 1.069 1.169
H 0.374 -1.203 2.059
H -0.876 0.013 1.901
H -1.536 -2.265 1.022
H -1.678 -0.995 -0.191
H 0.705 -2.897 0.080
H -0.554 -3.007 -1.154
H 1.839 0.794 -0.974

Product (Å), 0.42 eV from the start
S 1.725 3.123 -0.857
C -0.002 3.297 -0.622
C -0.954 2.416 -0.937
C 0.997 -0.135 0.561
C 0.180 -0.982 1.494
C -0.848 -1.838 0.766
C -0.172 -2.685 -0.301
S 0.603 -1.630 -1.548
N 1.199 -0.318 -0.689
H -0.258 4.248 -0.175
H -0.727 1.463 -1.394
H -1.989 2.654 -0.742
H 1.444 0.770 0.966
H 0.852 -1.613 2.082
H -0.312 -0.314 2.203
H -1.363 -2.482 1.477
H -1.595 -1.196 0.298
H 0.581 -3.336 0.142
H -0.887 -3.303 -0.843
H 1.699 1.846 -1.274

Changing bonds at start, saddle and product (Å; atoms numbered as listed): C3-C4 1.55, 2.47, 3.54; N9-H20 1.01, 1.08, 2.30; S1-H20 2.83, 1.96, 1.34